Loss of ammonia: 6 computed examples (gas phase, electronic energies; products apart; closed-shell steps only; ±0.6 kcal/mol)

(barrier, reaction energy; kcal/mol)
C=CCC(N)(O)Cl>>C=CCC(=O)Cl.N  38  5
C/C(=C1\[C@@H](Cl)N1N)[C@H](N)O>>C/C(C=O)=C1\C(Cl)N1N.N  40  9
C[C@@H]1[SiH2]N[C@](C)(N)[C@]1(C)F>>CC1=N[SiH2][C@@H](C)[C@@]1(C)F.N  51  16
N[C@@H]1NC[C@@H](S)N1>>N.SC1CN=CN1  54  3
C=COCC(C)(N)O>>C=CO/C=C(/C)O.N  69  17
C=COCC(C)(N)O>>C=COCC(=C)O.N  73  20